Calculated reaction energies (electronic energies, gas phase; products apart; closed-shell steps only; machine-learned potential, ±0.03 eV)

{
  "reactant": "C[C@@H]1N[C@H](N)N(CO)O1",
  "reactions_ev": [
    {
      "product": "C=O.C[C@@H]1N[C@H](N)NO1",
      "reaction_energy": 0.76,
      "type": "loss of formaldehyde"
    },
    {
      "product": "C=CNC(N)N(O)CO",
      "reaction_energy": 0.49
    },
    {
      "product": "CC1N=CN(CO)O1.N",
      "reaction_energy": 0.24,
      "type": "loss of ammonia"
    }
  ]
}

* * *

{
  "reactant": "CC(CN)C(=O)ON",
  "reactions_ev": [
    {
      "product": "C/C(C[NH3+])=C(\\[O-])ON",
      "reaction_energy": 1.78,
      "type": "[1,3] hydrogen shift"
    },
    {
      "product": "C[C@@H](CN)[C@]1(O)NO1",
      "reaction_energy": 0.79
    },
    {
      "product": "C/C(CN)=C(\\O)ON",
      "reaction_energy": 1.12,
      "type": "[1,3] hydrogen shift"
    },
    {
      "product": "C=N.CCC(=O)ON",
      "reaction_energy": 0.99
    }
  ]
}

* * *

{
  "reactant": "CCCC(CN)CN",
  "reactions_ev": [
    {
      "product": "C=C(CN)CCC.N",
      "reaction_energy": 0.55,
      "type": "loss of ammonia"
    },
    {
      "product": "CCC/C=C\\N.[CH2-][NH3+]",
      "reaction_energy": 3.65
    },
    {
      "product": "C=C.CC(CN)CN",
      "reaction_energy": 1.07,
      "type": "loss of ethylene"
    },
    {
      "product": "C=N.CCCCCN",
      "reaction_energy": 0.96
    }
  ]
}

* * *

{
  "reactant": "CC[C@@]12C[C@@H]1NN2",
  "reactions_ev": [
    {
      "product": "CCC(=N)CC=N",
      "reaction_energy": -2.22
    },
    {
      "product": "C=C[C-](CC)[NH+]=N",
      "reaction_energy": -0.57
    },
    {
      "product": "CCC1C[C]NN1",
      "reaction_energy": -0.32
    },
    {
      "product": "CCC1=NNC1C",
      "reaction_energy": -1.06
    }
  ]
}

* * *

{
  "reactant": "C=C(C)C[C@@](O)(F)[C@H](Cl)CC",
  "reactions_ev": [
    {
      "product": "C=C(C)C.CCC(Cl)C(=O)F",
      "reaction_energy": 0.47
    },
    {
      "product": "C=C(C)CC(=O)C(Cl)CC.F",
      "reaction_energy": 0.51,
      "type": "loss of hydrogen fluoride"
    },
    {
      "product": "C=C(C)C/C(O)=C(/Cl)CC.F",
      "reaction_energy": 0.79,
      "type": "loss of hydrogen fluoride"
    },
    {
      "product": "C=C(C)CC(O)(F)/C=C\\C.Cl",
      "reaction_energy": 0.99,
      "type": "loss of hydrogen chloride"
    },
    {
      "product": "C=C(C)/C=C(\\F)C(Cl)CC.O",
      "reaction_energy": 0.93,
      "type": "loss of water"
    }
  ]
}

* * *

{
  "reactant": "CC[C@@]1(Cl)C(=N)CS[C@H]1C",
  "reactions_ev": [
    {
      "product": "CCC1=C(C)SCC1=N.Cl",
      "reaction_energy": 0.28,
      "type": "loss of hydrogen chloride"
    },
    {
      "product": "C=CSC/C(N)=C(\\Cl)CC",
      "reaction_energy": 0.93
    },
    {
      "product": "C=CC(Cl)(CC)C(=N)CS",
      "reaction_energy": 0.91
    },
    {
      "product": "CC[C@@]1(Cl)C(N)=CS[C@H]1C",
      "reaction_energy": 0.03,
      "type": "[1,3] hydrogen shift"
    },
    {
      "product": "CC[C@H](Cl)[C@H](C)SCC#N",
      "reaction_energy": 0.17
    }
  ]
}